Loss of nitrogen: 7 computed examples (electronic energies, gas phase; products apart; closed-shell steps only; from a machine-learned potential, ±2 kJ/mol)

reaction energy, barrier in kJ/mol
COC#CC(C)N=N>>CC=C=COC.N#N  -261  37
N=NC(N)[SiH2]CO>>N#N.[NH3+][CH-][SiH2]CO  4  83
CCC(C=O)C(=O)N=N>>CCC([C]O)C=O.N#N  1  113
COC#CC(C)N=N>>C/C=C\[C]OC.N#N  -160  118
CP(C)/C=C(\N)N=N>>CP(C)/C=[C-]\[NH3+].N#N  27  150
C/C(=C/[SiH](C)C)N=N>>C=C(C)[SiH](C)C.N#N  -196  263
CC1=NN2CC(=C1)CNS2>>C=C(C#CC)CNS.N#N  -143  294